Lowest calculated barriers found (gas phase, no zero-point energy; products apart, ions in contact; machine-learned potential, ±0.7 kcal/mol)

Start: CC1=C(C)[SiH](S)C(=O)CO1

| product | barrier (kcal/mol) | reaction energy (kcal/mol) |
|---|---|---|
| CC1=C(C)[SiH](S)CO1.[C-]#[O+] | 39 | -5 |
| CC1=C(C)[SiH](S)C(O)=CO1 | 64 | -3 |
| CO/C(C)=C(/C)[Si](S)=C=O | 71 | 24 |

Start: CS(=O)COS(=O)(=O)[O-]

| product | barrier (kcal/mol) | reaction energy (kcal/mol) |
|---|---|---|
| C[S+](O)[CH-]OS(=O)(=O)[O-] | 49 | 32 |
| [CH2-][S+](O)COS(=O)(=O)[O-] | 50 | 25 |
| C=S=O.COS(=O)(=O)[O-] | 71 | 12 |